Easiest reactions found, calculated (electronic energies, gas phase; relative to separate molecules; products apart, ions in contact; closed-shell steps only)

Reactions of C=C(C)[C@@H](C)[C@H](C)C1CC1

| product | barrier (kcal/mol) | reaction energy (kcal/mol) | kind |
|---|---|---|---|
| C=C(C)C(C)/C(C)=C/CC | 77.4 ± 2.0 | -9.9 ± 0.4 |  |

Reactions of CC(=S)C(=S)N(C)CO

| product | barrier (kcal/mol) | reaction energy (kcal/mol) | kind |
|---|---|---|---|
| C/N=C(/S)C(C)=S.C=O | 37.1 ± 0.6 | 34.5 ± 0.6 | loss of formaldehyde |
| C/N=C(\S)C(C)=S.C=O | 52.5 ± 0.6 | 26.9 ± 0.7 | loss of formaldehyde |
| C=O.CNC(=S)C(C)=S | 60.4 ± 0.6 | 15.6 ± 0.7 | loss of formaldehyde |
| C/N=C\O.CC(S)=C=S | 73.0 ± 0.6 | 35.8 ± 0.6 |  |
| C/C(S)=C1\SOCN1C | 74.0 ± 2.1 | 23.8 ± 0.6 |  |
| CC(=S)OCN(C)C=S | 85.7 ± 0.6 | -1.6 ± 0.6 |  |

Reactions of C1=NC=CCN=1.S=C=C1C=CS1

| product | barrier (kcal/mol) | reaction energy (kcal/mol) | kind |
|---|---|---|---|
| S=C(C1=CC=[S+]1)C1=NCC=C[N-]1 | 17.2 ± 2.2 | -37.2 ± 2.2 | addition |
| S=C1C2=C[C@@H](S2)[C@H]2N=C=NC[C@@H]12 | 33.0 ± 0.8 | -6.6 ± 0.8 | [4+2] cycloaddition |

Reactions of CO[C@@]1(C)N[C@@H]2O[C@@H]2S1

| product | barrier (kcal/mol) | reaction energy (kcal/mol) | kind |
|---|---|---|---|
| COC1(C)NCC(=O)S1 | 29.8 ± 0.6 | -30.8 ± 0.6 |  |
| COC1(C)NC(=O)CS1 | 40.0 ± 0.6 | -43.2 ± 0.6 |  |
| CC1=N[C@@H]2O[C@@H]2S1.CO | 47.5 ± 0.6 | 6.1 ± 0.6 | loss of methanol |

Reactions of C=CC1=C(S)[SiH2]C(=S)C1

| product | barrier (kcal/mol) | reaction energy (kcal/mol) | kind |
|---|---|---|---|
| C/C=C1/CC(=S)[SiH2]C1=S | 26.6 ± 0.6 | 6.1 ± 0.6 | [1,5] hydrogen shift |
| S=C1CC2(CC2)C(=S)[SiH2]1 | 50.8 ± 2.1 | 11.3 ± 0.6 |  |
| C/C=C1\C=C([S-])[SiH2]C1=[SH+] | 62.0 ± 0.6 | 29.1 ± 2.1 | [1,4] hydrogen shift |
| C/C=C1/CC(=S)[SiH]=C1S | 68.9 ± 0.6 | 19.0 ± 0.6 | [1,5] hydrogen shift |

Reactions of [BH3-][O+](C(C)=O)C(=O)CCl

| product | barrier (kcal/mol) | reaction energy (kcal/mol) | kind |
|---|---|---|---|
| C/C=[O+]/[BH2-]OC(=O)CCl | 14.4 ± 0.6 | -41.9 ± 0.6 |  |
| BOC(C)=O.O=CCCl | 15.6 ± 0.6 | -25.5 ± 0.6 |  |
| C=C=O.[BH3-]/[O+]=C(/O)CCl | 23.9 ± 0.6 | 20.5 ± 0.6 | loss of ketene |

Reactions of C=C=C[C@@H](C)[C@H](C)C(O)O

| product | barrier (kcal/mol) | reaction energy (kcal/mol) | kind |
|---|---|---|---|
| C=C=C[C@@H](C)[C@H](C)C=O.O | 46.4 ± 0.4 | 10.2 ± 0.4 | loss of water |
| C=C[C@H]1O[C@@H](O)[C@@H](C)[C@@H]1C | 57.8 ± 0.4 | -23.6 ± 0.4 |  |
| C#CC.C/C=C(\C)C(O)O | 57.9 ± 0.4 | 22.3 ± 0.4 |  |
| C=C=CC(C)CC.O=CO | 81.9 ± 0.4 | 0.9 ± 0.4 | loss of formic acid |
| C#CC(C)C(C)(C)C(O)O | 104.5 ± 0.4 | 0.0 ± 0.4 |  |

Reactions of CC[C@@]12CP(C[C@H]1C)S2

| product | barrier (kcal/mol) | reaction energy (kcal/mol) | kind |
|---|---|---|---|
| C=C(CC)C(C)CP=S | 38.2 ± 0.6 | 19.0 ± 0.6 |  |
| C=PCC(C)C(=S)CC | 72.4 ± 0.7 | 36.9 ± 0.7 |  |

Reactions of C=C(N)C(CC)CO

| product | barrier (kcal/mol) | reaction energy (kcal/mol) | kind |
|---|---|---|---|
| C=O.CC/C=C(/C)N | 35.0 ± 0.6 | 19.8 ± 0.6 | loss of formaldehyde |
| C/C(N)=C/CO.C=C | 59.1 ± 0.6 | 24.8 ± 0.6 | loss of ethylene |
| CCC(CO)C(C)=N | 65.0 ± 0.6 | -2.7 ± 0.6 | [1,3] hydrogen shift |
| C=C(N)C(=C)CC.O | 74.2 ± 0.6 | 10.1 ± 0.6 | loss of water |
| CC[C@@H]1COC[C@H]1N | 88.0 ± 0.6 | -1.0 ± 0.6 |  |
| C=C(N)CCC.C=O | 93.4 ± 0.6 | 20.5 ± 0.6 | loss of formaldehyde |

Reactions of COC(Cl)COC(C)C

| product | barrier (kcal/mol) | reaction energy (kcal/mol) | kind |
|---|---|---|---|
| CO/C=C\OC(C)C.Cl | 42.6 ± 0.6 | 20.6 ± 0.6 | loss of hydrogen chloride |
| CO/C=C/OC(C)C.Cl | 43.1 ± 0.7 | 20.4 ± 0.6 | loss of hydrogen chloride |
| COCC(Cl)OC(C)C | 66.0 ± 0.6 | -0.3 ± 0.6 |  |
| C=CC.COC(Cl)CO | 71.1 ± 0.6 | 16.3 ± 0.6 | loss of propene |
| CC(C)OCC=O.CCl | 75.5 ± 0.6 | 9.0 ± 0.6 | loss of chloromethane |
| CC(C)[O+](C)CC=O.[Cl-] | 79.0 ± 0.6 | 46.4 ± 0.6 | loss of chloride |
| C.CC(C)OCC(=O)Cl | 90.2 ± 2.1 | -7.2 ± 0.6 | loss of methane |

Reactions of CC/C=N/N.CN1NN1OC(=O)F

| product | barrier (kcal/mol) | reaction energy (kcal/mol) | kind |
|---|---|---|---|
| CC/C=N/NC(=O)F.CN1NN1O | 41.8 ± 0.9 | -8.2 ± 0.9 |  |

Reactions of CCC(C)([SiH3])CC(=O)OC

| product | barrier (kcal/mol) | reaction energy (kcal/mol) | kind |
|---|---|---|---|
| CC[C@@]1(C)C[C@@H](OC)O[SiH2]1 | 47.9 ± 0.7 | -17.9 ± 0.7 |  |
| CCC(C)(CC=O)[SiH2]OC | 51.4 ± 0.7 | -10.7 ± 0.7 |  |
| C=C(O)OC.C=C([SiH3])CC | 67.5 ± 0.7 | 47.1 ± 0.7 |  |
| CCC1(C)CC1=O.CO[SiH3] | 71.1 ± 0.8 | 34.3 ± 0.7 |  |
| CCC(C)([SiH3])C=C=O.CO | 76.8 ± 0.7 | 41.5 ± 0.7 | loss of methanol |
| CCC(C)([SiH3])/C=C(\O)OC | 78.4 ± 0.7 | 26.3 ± 0.7 | [1,3] hydrogen shift |
| C.CCC1(C)CC(=O)O[SiH2]1 | 78.8 ± 0.7 | -32.3 ± 0.7 | loss of methane |
| C.CCC(=[SiH2])CC(=O)OC | 90.7 ± 2.1 | 38.3 ± 0.7 | loss of methane |